Calculated reactions (electronic energies, gas phase; relative to separate molecules; closed-shell steps only; from a machine-learned potential)

product, barrier (kJ/mol)

Start: C=CB(C)CC(=C)OC1CN1
C1=NC1.C=CB(C)CC(C)=O	182 ± 3
C=CB(C)CC(=C)OCC=N	257 ± 9
C=CB(C)CC(=C)O/C=N/C	257 ± 3
C=CB(C)CC(=C)OC(C)=N	263 ± 9
C=CB(C)CC(=C)OC1[CH-][NH2+]1	290 ± 3  ([1,2] hydrogen shift)


Start: C/C=N/C(C)N(C)S
C[C@@H]1N[C@H](C)N(C)S1	138 ± 2
C/C=N\CC.C=NS	208 ± 2
C/C=N\CC.CN=S	236 ± 2
C=NC(C)/N=C/C.S	294 ± 9  (loss of hydrogen sulfide)
C=CNC(C)N(C)S	297 ± 2  ([1,3] hydrogen shift)
C=CN(C)S.CC=N	300 ± 2
C=C/N=C/C.CNS	303 ± 2


Start: C=N/C(O)=C/C(=O)SC
C=NC(=O)/C=C(\O)SC	25 ± 3  ([1,5] hydrogen shift)
CSC(=O)C1CN=C1O	184 ± 3  (ring closure (ring of 4))


Start: CC(=O)C(C)(O)NO
C[C@]1(NO)O[C@@]1(C)O	169 ± 2
C[C@@]1(O)NO[C@@]1(C)O	229 ± 2
CC(=O)NC(C)=O.O	263 ± 2  (loss of water)
CC(=O)/C(C)=N\O.O	273 ± 2  (loss of water)


Start: C[SiH2]C1=C(C)C(O)(ON)S[SiH2]1
C[SiH2]/C([SiH2]S)=C(\C)C(=O)ON	139 ± 3
C[SiH2]C1=C(C)C(=O)S[SiH2]1.NO	182 ± 3
C[SiH2]C1[SiH2]SC(O)=C1C.N=O	189 ± 3
C[SiH2][C@@H]1C(C)=C(O)[O+](N)[Si@@H]1[S-]	201 ± 3
C[SiH2][C@@H]1[SiH2]S[C@@]2(O)ON[C@@]12C	242 ± 3
C[SiH2][C@@H]1[SiH2]S[C@@]1(C)C(=O)ON	245 ± 3
C[SiH2]c1[siH]sc(ON)c1C.O	279 ± 3  (loss of water)
C[SiH2]C1=C(C)C(O)=[S+][SiH2]1.[NH-]O	406 ± 9


Start: C1=CN2NC12.C=C=C=CC=O
O=C[C@@H]1C#CC[C@@H]2[C@H]1[C@H]1NN21	102 ± 3  ([4+2] cycloaddition)
O=C[C@@H]1C#CC[C@H]2[C@@H]1[C@@H]1NN21	103 ± 3  ([4+2] cycloaddition)
O=C[C@@H]1C#CC[C@@H]2[C@H]1[C@@H]1NN21	110 ± 3  ([4+2] cycloaddition)
O=C[C@@H]1C#CC[C@H]2[C@@H]1N1N[C@H]21	120 ± 3  ([4+2] cycloaddition)
O=C[C@@H]1C#CC[C@@H]2[C@H]1N1N[C@H]21	123 ± 3  ([4+2] cycloaddition)


Start: CC1(C)O[N+]1=O
CC(C)=O.N#[O+]	37 ± 2  (retro-[2+1] cycloaddition)


Start: C=C(/N=C\C)C(Br)CCC
C=C/N=C(\C)C(Br)CCC	174 ± 3  ([1,5] hydrogen shift)
CCC[C@@H](Br)C1=N[C@H](C)C1	188 ± 3  (ring closure (ring of 4))
C/C=N\C(C)=C/Br.C=CC	257 ± 3  (loss of propene)
C=C1N[C@@H](C)CCC[C@H]1Br	413 ± 3